Isomers by computed energy, kcal/mol (gas phase, electronic energies; best shapes found; ±0.5 kcal/mol)

| isomer | energy |
|---|---|
| CC1CNCN1C | 0.0 |
| C=C(C)N(C)CN | 5.1 |
| C=C([CH2-])[NH+](C)CN | 62.3 |